Computed activation energies (electronic energies, gas phase; closed-shell steps only; machine-learned potential)

reactant: CC(/C(O)=C(/C)[PH2:2])=[O:1]
product: CC(/C(O)=C(/C)[OH:1])=[PH:2]
bonds: broken P2-H3; formed O1-H3
barrier: 107 ± 2 kJ/mol

---

reactant: CC1C[CH2:1][CH2:2][O:3]C1(C)C
product: CC(C[CH:1]=[CH2:2])C(C)(C)[OH:3]
bonds: broken C1-H4, C2-O3; formed O3-H4
barrier: 345 ± 2 kJ/mol

reactant: CC1CC[CH2:1][O:2][C:3]1(C)C
product: CC(CC[CH:1]=[O:2])[CH:3](C)C
bonds: broken C1-H4, O2-C3; formed C3-H4
barrier: 376 ± 9 kJ/mol

reactant: C[CH:1]1CCCO[C:2]1(C)[CH3:3]
product: C[C:1]1=[C:2](C)OCCC1.[CH4:3]
bonds: broken C1-H4, C2-C3; formed C3-H4
barrier: 466 ± 9 kJ/mol

---

reactant: N[CH:1]1[NH:2][NH:3]1
product: N[C:1]([NH2:2])=[NH:3]
bonds: broken C1-H4, N2-N3; formed N2-H4
barrier: 207 ± 8 kJ/mol

reactant: N1[CH:2]([NH2:1])[NH:3]1
product: N1[CH:2]=[N:3]1.[NH3:1]
bonds: broken N1-C2, N3-H4; formed N1-H4
barrier: 246 ± 1 kJ/mol

reactant: [NH2:1][CH:2]1[NH:3][NH:4]1
product: [NH2:1][NH:4][CH:2]=[NH:3]
bonds: broken N1-C2, N3-N4; formed N1-N4
barrier: 266 ± 8 kJ/mol